Calculated barriers (gas phase, electronic energies; relative to separate molecules; from a machine-learned potential, ±0.7 kcal/mol)

Start: O=C=C(NO)C1C=CO1

| product | barrier (kcal/mol) |
|---|---|
| O=C=C(/C=C/C=O)NO | 15 |
| O=c1occcc1NO | 30 |
| O=C1/C(=N\O)[C@H]2OC[C@@H]12 | 57 |
| O=C/C(=N/O)C1C=CO1 | 57 |
| O=C1ON[C@H]1[C@H]1C=CO1 | 68 |

Start: C#CCCN=C.CC(O)/C=C/O

| product | barrier (kcal/mol) |
|---|---|
| C#CCCNCO/C=C/C(C)O | 30 |
| C=NCCC(=C)[C@H](C=O)[C@@H](C)O | 30 |
| C#CC/C=N/C[C@H](CO)[C@@H](C)O | 34 |